Easiest reactions found, calculated (gas phase, electronic energies; products apart)

Reactant: [N-]=[N+]=Cc1ccc(C(F)(F)F)cc1
Product: FC(F)(F)C1=CC2N=NC=C2C=C1
Reaction energy: 88 ± 4 kJ/mol
Barrier: 154 ± 4 kJ/mol

Reactant: CS(=O)(=O)C=[N+]=[N-]
Product: N#N.[CH]S(C)(=O)=O
Reaction energy: 128 ± 2 kJ/mol
Barrier: 127 ± 2 kJ/mol

Reactant: CS(=O)(=O)C=[N+]=[N-]
Product: CS(=O)(O)=C=[N+]=[N-]
Reaction energy: 153 ± 2 kJ/mol
Barrier: 227 ± 2 kJ/mol

Reactant: CS(=O)(=O)C=[N+]=[N-]
Product: C=S(=O)(O)C=[N+]=[N-]
Reaction energy: 197 ± 2 kJ/mol
Barrier: 273 ± 2 kJ/mol

Reactant: CS(=O)(=O)C=[N+]=[N-]
Product: CN=[N+]=CS(=O)[O-]
Reaction energy: 153 ± 2 kJ/mol
Barrier: 304 ± 3 kJ/mol

Reactant: CC(=O)NC=[N+]=[N-]
Product: N#N.[CH]NC(C)=O
Reaction energy: -25 ± 2 kJ/mol
Barrier: 52 ± 2 kJ/mol

Reactant: CC(=O)NC=[N+]=[N-]
Product: CC12NC=NN1O2
Reaction energy: 141 ± 2 kJ/mol
Barrier: 190 ± 2 kJ/mol

Reactant: CC(=O)NC=[N+]=[N-]
Product: O=C1CNN=CN1
Reaction energy: -96 ± 2 kJ/mol
Barrier: 269 ± 2 kJ/mol

Reactant: CC(=O)NC=[N+]=[N-]
Product: C=C(O)NC=[N+]=[N-]
Reaction energy: 103 ± 2 kJ/mol
Barrier: 286 ± 2 kJ/mol

Reactant: [N-]=[N+]=CC(N)=O
Product: Nc1cnno1
Reaction energy: 68 ± 2 kJ/mol
Barrier: 73 ± 2 kJ/mol

Reactant: [N-]=[N+]=CC(N)=O
Product: N#N.NC=C=O
Reaction energy: -60 ± 2 kJ/mol
Barrier: 173 ± 2 kJ/mol

Reactant: [N-]=[N+]=CC(N)=O
Product: [N-]=[N+]=CC(=N)O
Reaction energy: 52 ± 2 kJ/mol
Barrier: 191 ± 2 kJ/mol

Reactant: [N-]=[N+]=CC(N)=O
Product: [N-]=[N+]=C=C(N)O
Reaction energy: 108 ± 2 kJ/mol
Barrier: 230 ± 2 kJ/mol

Reactant: [N-]=[N+]=CC(N)=O
Product: O=c1cn[nH][nH]1
Reaction energy: 42 ± 2 kJ/mol
Barrier: 269 ± 2 kJ/mol

Reactant: C[Si](C)(C)C=[N+]=[N-]
Product: C[Si](C)(C)C1N=N1
Reaction energy: 76 ± 2 kJ/mol
Barrier: 223 ± 9 kJ/mol

Reactant: C[Si](C)(C)C=[N+]=[N-]
Product: C[Si]1(C)C=NNC1
Reaction energy: 12 ± 2 kJ/mol
Barrier: 250 ± 2 kJ/mol

Reactant: C[Si](C)(C)C=[N+]=[N-]
Product: C[Si]1(C)CC1N=N
Reaction energy: 132 ± 2 kJ/mol
Barrier: 272 ± 2 kJ/mol

Reactant: C[Si](C)(C)C=[N+]=[N-]
Product: C#[N+]N=[Si-](C)(C)C
Reaction energy: 62 ± 2 kJ/mol
Barrier: 288 ± 2 kJ/mol

Reactant: C[Si](C)(C)C=[N+]=[N-]
Product: C[Si]1(C)CC1.N#N
Reaction energy: -79 ± 2 kJ/mol
Barrier: 296 ± 2 kJ/mol

Reactant: [N-]=[N+]=Cc1ccco1
Product: C1=CC2N=NC=C2O1
Reaction energy: 87 ± 2 kJ/mol
Barrier: 145 ± 2 kJ/mol

Reactant: [N-]=[N+]=Cc1ccco1
Product: c1coc(C2N=N2)c1
Reaction energy: 39 ± 2 kJ/mol
Barrier: 152 ± 9 kJ/mol

Reactant: Cc1ccc(C=[N+]=[N-])cc1
Product: CC1=CC2N=NC=C2C=C1
Reaction energy: 81 ± 3 kJ/mol
Barrier: 151 ± 3 kJ/mol

Reactant: CSC=[N+]=[N-]
Product: C1=NNCS1
Reaction energy: -63 ± 2 kJ/mol
Barrier: 173 ± 2 kJ/mol

Reactant: CSC=[N+]=[N-]
Product: CS1=NN=C1
Reaction energy: 213 ± 2 kJ/mol
Barrier: 217 ± 2 kJ/mol

Reactant: CSC=[N+]=[N-]
Product: C#[N+][N-]SC
Reaction energy: 140 ± 1 kJ/mol
Barrier: 301 ± 9 kJ/mol

Reactant: CSC=[N+]=[N-]
Product: CN1N=CS1
Reaction energy: 48 ± 2 kJ/mol
Barrier: 310 ± 2 kJ/mol